Computed reactions and their energies (electronic energies, gas phase; products apart; machine-learned potential, ±0.8 kcal/mol)

**O=C1OCC1c1ccc(F)cc1**
→ C=Cc1ccc(F)cc1.O=C=O: energy change -16 kcal/mol  (retro-[2+2] cycloaddition)
→ O=CCc1ccc(F)cc1.[C-]#[O+]: energy change 6 kcal/mol  (loss of carbon monoxide)
→ O=C=C(CO)c1ccc(F)cc1: energy change 14 kcal/mol
→ OC1=C(c2ccc(F)cc2)CO1: energy change 27 kcal/mol
→ O=C1OCC1C1=CCC(F)=C=C1: energy change 75 kcal/mol